Calculated reaction path (gas phase, electronic energies; ±2 kJ/mol)

C=C(N)OC(=C)O → C=C=O.CC(N)=O (loss of ketene)

14
reactant, positions in Å
C 0.232 0.161 -1.592
C 0.791 0.442 -0.408
N 1.880 1.264 -0.193
O 0.324 -0.012 0.794
C -0.997 -0.396 0.861
C -1.333 -1.545 1.431
O -1.892 0.523 0.442
H 0.647 0.581 -2.493
H -0.591 -0.532 -1.664
H 2.555 1.267 -0.937
H 2.296 1.136 0.714
H -0.566 -2.196 1.811
H -2.374 -1.799 1.541
H -1.506 1.001 -0.303

14
transition state, 72 kJ/mol above the reactant
C -0.144 0.608 -1.530
C 0.815 0.170 -0.597
N 2.099 0.531 -0.607
O 0.467 -0.529 0.448
C -0.913 -0.316 0.986
C -1.278 -1.296 1.814
O -1.468 0.769 0.607
H 0.206 1.284 -2.299
H -0.822 -0.169 -1.866
H 2.493 0.981 -1.411
H 2.668 0.357 0.201
H -0.596 -2.099 2.031
H -2.241 -1.244 2.291
H -0.937 1.003 -0.526

14
product, -83 kJ/mol relative to the reactant
C 0.086 0.574 -1.633
C 1.055 0.089 -0.586
N 2.350 0.457 -0.751
O 0.701 -0.598 0.357
C -1.864 -0.077 1.520
C -1.742 -1.237 2.118
O -2.000 0.956 1.003
H 0.566 1.128 -2.435
H -0.428 -0.290 -2.046
H 2.641 1.047 -1.505
H 3.018 0.174 -0.057
H -0.848 -1.806 1.933
H -2.527 -1.569 2.775
H -0.657 1.202 -1.147

Bond lengths, start to saddle to product (Å; atoms in order): O4–C5 1.38, 1.50, 2.86; O7–H14 0.97, 1.27, 2.55; C1–H14 2.32, 1.34, 1.09